Calculated start, saddle point and product (gas phase, electronic energies; ±0.6 kcal/mol)

C=CCCO[SiH2]CCl → C=CCCO[SiH](C)Cl

Reactant (Å):
C 0.736 0.423 0.770
O 0.676 -0.787 0.033
Si 1.443 -1.043 -1.379
C -0.332 0.401 1.847
C -1.712 0.330 1.275
C -2.606 -0.606 1.584
C 1.196 0.389 -2.567
Cl -0.545 0.772 -2.735
H 0.568 1.275 0.104
H 1.725 0.531 1.224
H 0.881 -2.274 -1.947
H 2.907 -1.170 -1.197
H -0.157 -0.447 2.511
H -0.220 1.313 2.439
H -1.975 1.100 0.555
H -3.591 -0.611 1.143
H -2.368 -1.395 2.286
H 1.572 0.140 -3.558
H 1.695 1.299 -2.239

Transition state (Å), 55.0 kcal/mol above it:
C 0.680 0.550 0.813
O 0.795 -0.688 0.115
Si 1.079 -0.900 -1.448
C -0.423 0.443 1.848
C -1.771 0.243 1.231
C -2.588 -0.763 1.532
C 1.759 0.324 -2.508
Cl -0.652 0.584 -2.384
H 0.451 1.352 0.108
H 1.637 0.759 1.293
H 0.602 -2.173 -1.970
H 2.729 -1.041 -1.564
H -0.196 -0.373 2.535
H -0.412 1.373 2.425
H -2.071 0.969 0.483
H -3.554 -0.865 1.057
H -2.308 -1.514 2.259
H 1.981 0.098 -3.545
H 2.163 1.257 -2.129

Product (Å), at -47.2 kcal/mol:
C 0.588 0.582 0.745
O 0.663 -0.643 0.027
Si 0.719 -0.763 -1.590
C -0.443 0.464 1.853
C -1.832 0.301 1.322
C -2.615 -0.745 1.574
C 2.234 0.006 -2.314
Cl -0.898 0.211 -2.411
H 0.315 1.404 0.076
H 1.572 0.798 1.166
H 0.598 -2.190 -1.897
H 3.130 -0.488 -1.934
H -0.183 -0.378 2.494
H -0.379 1.374 2.456
H -2.199 1.095 0.679
H -3.611 -0.815 1.161
H -2.276 -1.560 2.199
H 2.224 -0.079 -3.400
H 2.290 1.064 -2.058

Bond lengths, start to saddle to product (Å; atoms in order): Si3-H12 1.48, 1.66, 2.45; C7-Cl8 1.79, 2.43, 3.14; Si3-Cl8 3.01, 2.47, 2.06; C7-H12 2.69, 1.92, 1.09


OB(O)[SiH2]OCCCl → OB1O[SiH2]1.OCCCl

Reactant (Å):
C -1.635 0.875 -0.075
O -0.422 0.609 -0.730
Si 0.144 -0.884 -1.150
C -1.369 1.601 1.221
Cl -0.448 0.560 2.349
B 2.030 -1.069 -0.421
O 2.396 -0.459 0.732
O 3.007 -1.798 -1.032
H -2.191 -0.046 0.123
H -2.250 1.522 -0.705
H -0.785 -1.899 -0.593
H 0.104 -1.031 -2.625
H -2.295 1.867 1.723
H -0.767 2.487 1.050
H 1.678 0.025 1.149
H 2.731 -2.191 -1.859

Transition state (Å), 49.6 kcal/mol above it:
C -1.382 0.728 0.357
O -0.046 0.390 -0.052
Si 0.253 -1.110 -1.168
C -1.348 1.895 1.304
Cl -0.429 1.463 2.768
B 2.130 -1.509 -1.016
O 1.737 -1.216 0.217
O 3.362 -1.851 -1.484
H -1.847 -0.143 0.816
H -1.914 0.989 -0.555
H -0.665 -2.097 -0.567
H -0.593 -0.431 -2.204
H -2.356 2.155 1.610
H -0.860 2.756 0.857
H 0.545 0.176 0.699
H 3.349 -2.026 -2.424

Product (Å), at 40.9 kcal/mol:
C -1.402 0.719 0.627
O -0.240 1.033 -0.114
Si 0.574 -0.823 -1.840
C -1.606 1.661 1.788
Cl -0.268 1.494 2.958
B 2.125 -1.818 -1.400
O 1.702 -0.835 -0.543
O 3.196 -2.618 -1.253
H -1.373 -0.313 0.985
H -2.241 0.824 -0.060
H -0.791 -1.269 -1.523
H 0.568 0.362 -2.703
H -2.527 1.437 2.318
H -1.607 2.695 1.456
H 0.527 0.854 0.443
H 3.293 -3.232 -1.980

Bond lengths, start to saddle to product (Å; atoms in order): O2-Si3 1.65, 1.89, 2.66; O7-H15 0.96, 1.90, 2.28; O2-H15 2.88, 0.98, 0.96; Si3-O7 2.97, 2.03, 1.72